Calculated reactions (gas phase, electronic energies; machine-learned potential)

reaction, barrier (kcal/mol)
C=C1OC[C@H](CC)[C@H]1OC>>C=O.CCC1C=C(C)OC1  49.9 ± 0.4
C=C1OC[C@H](CC)[C@H]1OC>>C=C1C=C(CC)CO1.CO  70.4 ± 0.4
C=C1OC[C@H](CC)[C@H]1OC>>C=C(CC)C(OC)C(C)=O  70.5 ± 2.0
C=C1OC[C@H](CC)[C@H]1OC>>C#C[C@H](OC)[C@@H](CC)CO  86.7 ± 0.4
C=C1OC[C@H](CC)[C@H]1OC>>C=C=C(OC)C(CC)CO  92.8 ± 0.5
C=C1OC[C@H](CC)[C@H]1OC>>CO[C@@H]1[C@H]2CC[C@]1(C)OC2  94.0 ± 0.5